Lowest calculated barriers found (gas phase, no zero-point energy; products apart; from a machine-learned potential)

**CC1(C)C(N)N1O**

| product | barrier (eV) | reaction energy (eV) |
|---|---|---|
| CC(C)(C=N)NO | 1.86 ± 0.02 | -0.44 ± 0.02 |
| C=C(C)C(N)NO | 2.37 ± 0.02 | -0.29 ± 0.02 |

* * *

**CC(C)(S/C=C\F)C1=[S+][BH2-]1**

| product | barrier (eV) | reaction energy (eV) |
|---|---|---|
| CC(C)(S/C=C\F)C1BS1 | 1.33 ± 0.03 | -0.77 ± 0.03 |

* * *

**C/C=C(/NCF)ON**

| product | barrier (eV) | reaction energy (eV) |
|---|---|---|
| CC(N)C(=O)NCF | 0.99 ± 0.09 | -2.81 ± 0.02 |
| C/C=[C-]/[NH2+]CF.N=O | 4.16 ± 0.02 | 3.95 ± 0.03 |